Calculated reactions, lowest barriers found (gas phase, no zero-point energy; relative to separate molecules; machine-learned potential, ±4 kJ/mol)

Reactant: C=CC=C.CC(=C=O)[Si](C)(C)C
Product: CC1([Si](C)(C)C)CC=CCC1=O
Reaction energy: -163 kJ/mol
Barrier: 137 kJ/mol

Reactant: C=CC=C.CC(=C=O)[Si](C)(C)C
Product: C=CC(C)C(=O)C(=C)[Si](C)(C)C
Reaction energy: -80 kJ/mol
Barrier: 174 kJ/mol

Reactant: C=CC=C.CC(=C=O)[Si](C)(C)C
Product: C=CC(C)C[Si](C)(C)C(C)=C=O
Reaction energy: -74 kJ/mol
Barrier: 377 kJ/mol